Loss of hydrogen chloride, calculated (gas phase, no zero-point energy; products apart; closed-shell steps only; from a machine-learned potential)

(reaction energy, barrier; kJ/mol)
C[C@@]1(Cl)S[C@@H]1N | CC(=S)C=N.Cl | +54 ± 2 | 87 ± 2
CCC(=S)[C@@H](O)[C@](N)(Cl)OC | CCC(=S)C(O)C(=N)OC.Cl | +20 ± 3 | 55 ± 3
S=C(NCl)NCCl | Cl.ClNC1=NCS1 | +122 ± 2 | 160 ± 2
C[C@@H](Cl)[C@@H]1CCCO1 | C/C=C1/CCCO1.Cl | +65 ± 2 | 243 ± 2
C[C@@]1(N)COC[C@@]1(C)Cl | CC1=COCC1(C)N.Cl | +58 ± 3 | 209 ± 3
CNC(Cl)/C(Cl)=N\S | C/N=C\C(Cl)=N/S.Cl | +74 ± 2 | 124 ± 2
CC(CCl)/N=C(/O)F | C=C(C)/N=C(/O)F.Cl | +71 ± 2 | 264 ± 2
COC(N)(Cl)COC(C)C | CO/C(N)=C/OC(C)C.Cl | +84 ± 3 | 79 ± 3
S=C(NCCl)Nc1ccncc1 | Cl.c1cc(NC2=NCS2)ccn1 | +104 ± 4 | 152 ± 4
S=C=NOCOC(Cl)CCl | Cl.S=C=NOCO/C=C/Cl | +98 ± 3 | 215 ± 3